[R]COC(=O)OC with phosphaethene: calculated barriers against R (electronic energies, gas phase; reactants and products apart; closed-shell steps only; lowest routes found; from a machine-learned potential, ±0.8 kcal/mol)

R = cyclopropyl: C=P.COC(=O)OCC1CC1 → C=POCC1CC1.COC=O

| R | barrier (kcal/mol) | reaction energy (kcal/mol) |
|---|---|---|
| cyclopropyl | 57 | -5 |
| isopropyl | 57 | -5 |
| methyl | 57 | -7 |
| trifluoromethoxy | 58 | -7 |
| bromo | 58 | -4 |
| fluoro | 59 | -8 |
| difluoromethyl | 59 | -5 |
| methoxymethyl | 60 | -5 |